Calculated reaction path (electronic energies, gas phase; machine-learned potential, ±0.5 kcal/mol)

O=C1OC=NCO1 → C=NC=O.O=C=O (retro-[4+2] cycloaddition)

10
reactant, positions in Å
O -2.59 -0.51 0.03
C -1.42 -0.33 0.05
O -0.56 -1.39 0.02
C 0.78 -1.16 0.21
N 1.36 -0.05 0.12
C 0.52 1.05 -0.22
O -0.86 0.88 0.17
H 1.30 -2.09 0.43
H 0.56 1.22 -1.29
H 0.84 1.94 0.31

10
transition state, 26.8 kcal/mol above the reactant
O -1.91 1.91 -0.27
C -1.34 0.90 -0.18
O 0.39 1.35 -0.13
C 1.30 0.50 -0.34
N 1.15 -0.80 -0.26
C 0.12 -1.27 0.42
O -1.44 -0.32 -0.11
H 2.27 0.87 -0.68
H -0.29 -2.23 0.14
H -0.01 -0.97 1.46

10
product, -6.9 kcal/mol relative to the reactant
O -2.33 2.18 -0.63
C -2.25 1.14 -0.14
O 0.61 1.34 -0.12
C 1.49 0.52 -0.20
N 1.28 -0.82 -0.53
C 0.57 -1.54 0.25
O -2.19 0.09 0.36
H 2.55 0.77 -0.08
H 0.37 -2.57 -0.03
H 0.16 -1.16 1.18

Changing bonds at start, saddle and product (Å; atoms numbered as listed): C2-O3 1.37, 1.78, 2.86; C6-O7 1.44, 1.90, 3.22